[R]CS(=O)(=O)Cl with water (addition): calculated barriers for 7 substituents R (gas phase, electronic energies; relative to separate molecules; lowest routes found; ±3 kJ/mol)

R = isopropenyl: C=C(C)CS(=O)(=O)Cl.O → C=C(C)CS(=O)(O)(O)Cl

barrier, reaction energy (kJ/mol)
silyl: 181, +137
phenyl: 186, +139
cyano: 187, +142
cyanomethyl: 192, +144
dimethylphosphino: 203, +150
fluoro: 206, +159
isopropenyl: 215, +178